Calculated reactions, lowest barriers found (electronic energies, gas phase; reactants and products apart; machine-learned potential)

Start: ClN1SC2=C1CCCS2

| product | barrier (kcal/mol) | reaction energy (kcal/mol) |
|---|---|---|
| S=C1SCCC/C1=N\Cl | 10.7 ± 2.1 | -22.4 ± 0.6 |
| C=CCC1C(=S)SN1Cl | 72.3 ± 0.6 | 8.8 ± 0.6 |

Start: C#CP(C)C=N.CC(O)C=C=N

| product | barrier (kcal/mol) | reaction energy (kcal/mol) |
|---|---|---|
| C=C([C@H](C#N)[C@@H](C)O)P(C)C=N | 23.0 ± 0.8 | -57.9 ± 0.8 |
| C#CP(C)OC(C)C=C=N.C=N | 76.0 ± 0.8 | -5.3 ± 0.8 |